Easiest reactions found, calculated (gas phase, no zero-point energy; relative to separate molecules; products apart, ions in contact)

Reactant: CC(C)SC=S.NC(=S)CF
Product: CC(C)SCSS/C(N)=C/F
Reaction energy: -4.4 ± 0.8 kcal/mol
Barrier: 29.8 ± 0.8 kcal/mol

Reactant: CC(C)SC=S.NC(=S)CF
Product: CC(C)SSC(N)(C=S)CF
Reaction energy: -5.6 ± 0.8 kcal/mol
Barrier: 52.9 ± 2.1 kcal/mol

Reactant: CC(C)SC=S.NC(=S)CF
Product: CC(C)SC(=S)C(N)(S)CF
Reaction energy: -6.5 ± 0.8 kcal/mol
Barrier: 57.1 ± 0.8 kcal/mol

Reactant: CC(C)SC=S.NC(=S)CF
Product: CC(C)SCSNC(=S)CF
Reaction energy: -4.5 ± 0.8 kcal/mol
Barrier: 67.7 ± 0.8 kcal/mol

Reactant: CCC/N=C(\O)S
Product: CCCNC(O)=S
Reaction energy: -18.3 ± 0.5 kcal/mol
Barrier: 27.8 ± 0.5 kcal/mol

Reactant: CCC/N=C(\O)S
Product: CCCN=C=S.O
Reaction energy: -2.0 ± 0.5 kcal/mol
Barrier: 42.1 ± 0.5 kcal/mol

Reactant: CCC/N=C(\O)S
Product: CCCN=C=O.S
Reaction energy: -2.5 ± 0.5 kcal/mol
Barrier: 46.3 ± 0.5 kcal/mol

Reactant: CCC/N=C(\O)S
Product: CC/C=N\C(=O)S.[H][H]
Reaction energy: 20.7 ± 0.5 kcal/mol
Barrier: 52.1 ± 0.5 kcal/mol

Reactant: CCC/N=C(\O)S
Product: C=NC(=O)S.CC
Reaction energy: 12.8 ± 0.5 kcal/mol
Barrier: 57.2 ± 0.5 kcal/mol

Reactant: C#CCC#COC(=C)CO
Product: C#CC/C=C1/OCC(=C)O1
Reaction energy: -41.2 ± 0.4 kcal/mol
Barrier: 54.3 ± 0.4 kcal/mol

Reactant: C#CCC#COC(=C)CO
Product: C#CCC1[C]OC(=C)CO1
Reaction energy: 12.4 ± 0.4 kcal/mol
Barrier: 62.2 ± 0.6 kcal/mol

Reactant: C#CCC#COC(=C)CO
Product: C#CCC#CO.C#CCO
Reaction energy: 32.9 ± 0.4 kcal/mol
Barrier: 70.1 ± 0.5 kcal/mol

Reactant: C#CCC#COC(=C)CO
Product: C=C(CO)OC#CC1C=C1
Reaction energy: 17.1 ± 0.4 kcal/mol
Barrier: 70.4 ± 0.4 kcal/mol

Reactant: CC(CN)/C(=N\CCl)OC=O
Product: CC(CNC=O)/C(O)=N\CCl
Reaction energy: -16.8 ± 0.8 kcal/mol
Barrier: 33.7 ± 0.8 kcal/mol

Reactant: CC(CN)/C(=N\CCl)OC=O
Product: C[C@H]1CN[C@]1(NCCl)OC=O
Reaction energy: 4.9 ± 0.8 kcal/mol
Barrier: 52.9 ± 0.8 kcal/mol

Reactant: CC(CN)/C(=N\CCl)OC=O
Product: C=N/C(OC=O)=C(/C)C[NH3+].[Cl-]
Reaction energy: 12.1 ± 0.8 kcal/mol
Barrier: 58.0 ± 0.8 kcal/mol

Reactant: CC(CN)/C(=N\CCl)OC=O
Product: C=N.CC/C(=N\CCl)OC=O
Reaction energy: 23.2 ± 0.8 kcal/mol
Barrier: 102.5 ± 0.8 kcal/mol

Reactant: CN/C=C(\C)OC(O)([SiH3])OC
Product: CNCC(C)=O.COC(=O)[SiH3]
Reaction energy: -16.9 ± 0.8 kcal/mol
Barrier: 21.4 ± 0.8 kcal/mol

Reactant: CN/C=C(\C)OC(O)([SiH3])OC
Product: CN/C=C(\C)OC(=O)[SiH3].CO
Reaction energy: -1.3 ± 0.8 kcal/mol
Barrier: 37.0 ± 0.8 kcal/mol

Reactant: CN/C=C(\C)OC(O)([SiH3])OC
Product: CNC[C@]1(C)O[C@](O)(OC)[SiH2]1
Reaction energy: -3.2 ± 0.8 kcal/mol
Barrier: 60.3 ± 0.8 kcal/mol

Reactant: CC#CC(NC)C(C)=O
Product: C=N.CC=C=CC(C)=O
Reaction energy: 13.7 ± 0.6 kcal/mol
Barrier: 47.4 ± 0.6 kcal/mol

Reactant: CC#CC(NC)C(C)=O
Product: CNc1cc(C)oc1C
Reaction energy: -29.7 ± 0.6 kcal/mol
Barrier: 57.2 ± 0.6 kcal/mol

Reactant: CC#CC(NC)C(C)=O
Product: CNC1=C=C(C)OC1C
Reaction energy: 13.8 ± 0.6 kcal/mol
Barrier: 58.5 ± 0.6 kcal/mol

Reactant: CC#CC(NC)C(C)=O
Product: C=C=O.CC=C=CNC
Reaction energy: 27.0 ± 0.6 kcal/mol
Barrier: 72.2 ± 0.6 kcal/mol